Calculated barriers (gas phase, electronic energies; relative to separate molecules; from a machine-learned potential)

{"reactant": "OCC1OCO1.SPC1=CC1", "reactions_kj_mol": [{"product": "O=CCO.SP[C@]12C[C@H]1CO2", "barrier": 214, "error": 3}]}

{"reactant": "C/C(=C1\\CC1C)P(C)S", "reactions_kj_mol": [{"product": "C[C@H]1C[C@H]1[C@]1(C)SP1C", "barrier": 193, "error": 9}, {"product": "C/C=C1\\CC1C.CP=S", "barrier": 220, "error": 3}, {"product": "C=C(/C(C)=C\\C)P(C)S", "barrier": 240, "error": 9}]}

{"reactant": "[O-]/C(O)=C/c1ccccc1", "reactions_kj_mol": [{"product": "O=C([O-])/C=C1/C=CC=CC1", "barrier": 132, "error": 2, "type": "[1,5] hydrogen shift"}, {"product": "O=[C-]/C=C1/C=CC=CC1O", "barrier": 274, "error": 2, "type": "[1,4] shift of a group"}]}

{"reactant": "NC(=O)C=C=O.O=C1CCN1O", "reactions_kj_mol": [{"product": "O=C=CC(=O)NC(=O)CCNO", "barrier": 142, "error": 4}, {"product": "O=C=CC(=O)NC1(O)CCN1O", "barrier": 181, "error": 4, "type": "addition"}, {"product": "CC[N+]([O-])=C=O.N=C(O)C=C=O", "barrier": 256, "error": 4}]}